[R]CC(=N)c1ccc(F)cc1: calculated barriers for 7 substituents R (gas phase, electronic energies; products apart; closed-shell steps only; lowest routes found; ±0.9 kcal/mol)

R = propynyl: CC#CCC(=N)c1ccc(F)cc1 → CC#CC.N#Cc1ccc(F)cc1

| R | barrier relative to R = H (kcal/mol) | reaction energy (kcal/mol) |
|---|---|---|
| carboxymethyl | 1.2 | 7.6 |
| H | 0.0 | 6.0 |
| propynyl | -4.3 | 8.0 |
| tert-butyl | 0.7 | 6.3 |
| bromo | -2.2 | 7.2 |
| cyanomethyl | 1.8 | 7.1 |
| trifluoromethyl | -2.4 | 2.9 |
(R = H: 102.0 kcal/mol)